Calculated reactions, lowest barriers found (electronic energies, gas phase; reactants and products apart; closed-shell steps only)

reaction, barrier, reaction energy (kcal/mol)
O=C1[C@H]2N[C@@H]12.SC1=CC=CC1>>O[C@]1([C@@H]2C=CCC2=S)[C@@H]2N[C@@H]21  27.4 ± 0.8  -21.6 ± 0.8
O=C1[C@H]2N[C@@H]12.SC1=CC=CC1>>O=C1[C@@H]2[C@H]1N2C1(S)CC=CC1  47.1 ± 0.8  -18.8 ± 0.8
C#C/C(N)=C/C.C[C@@H](Br)[C@H]1NS1>>C=C=C(N)[C@@H](C)[C@]1([C@@H](C)Br)NS1  57.6 ± 2.2  -23.8 ± 0.8
C#C/C(N)=C/C.C[C@@H](Br)[C@H]1NS1>>CCC(N)=C=C[C@]1([C@@H](C)Br)NS1  58.5 ± 0.8  -26.7 ± 0.8
C=NOC(N)CPBr>>CN=O.N=CCPBr  52.5 ± 0.6  32.4 ± 0.6
C=NOC(N)CPBr>>C=NO.N=CCPBr  53.0 ± 0.6  19.5 ± 0.6
C=NOC(N)CPBr>>CN=O.N/C=C\PBr  55.0 ± 0.6  28.0 ± 0.6
CNC(=O)C(C)(O)ON>>CNC(=O)C(C)=O.NO  53.8 ± 0.6  13.9 ± 0.6
CNC(=O)C(C)(O)ON>>CC(=O)ON.CN.[C-]#[O+]  59.0 ± 0.7  22.4 ± 0.6
CNC(=O)C(C)(O)ON>>C=C(O)C(=O)NC.NO  62.2 ± 0.7  22.4 ± 0.6
CNC(=O)C(C)(O)ON>>CN/C(O)=C(/C)O.N=O  67.2 ± 0.7  62.6 ± 0.6
NC1=C=C(Br)C(=O)CC1>>N=C1C=C(Br)C(=O)CC1  28.8 ± 0.6  -36.4 ± 0.6
NC1=C=C(Br)C(=O)CC1>>N=C1CCC2(O)C(Br)=C12  50.1 ± 0.7  28.1 ± 0.6
NC1=C=C(Br)C(=O)CC1>>C=C.NC#CC(Br)=C=O  63.7 ± 0.7  42.1 ± 0.6
NC1=C=C(Br)C(=O)CC1>>NC1=C=C(Br)C(O)=CC1  69.0 ± 0.6  13.8 ± 0.6
CSC(C)(OC=S)N(C)C>>C=C(SC)N(C)C.OC=S  24.8 ± 0.7  10.9 ± 0.7
CSC(C)(OC=S)N(C)C>>CN(C)C=S.CSC(C)=O  31.2 ± 0.8  -16.1 ± 0.7
CSC(C)(OC=S)N(C)C>>CS[C@@]1(C)O[C@@H](S)CN1C  71.3 ± 0.8  -13.9 ± 0.8